Calculated reactions, lowest barriers found (gas phase, no zero-point energy; reactants and products apart; closed-shell steps only; from a machine-learned potential)

Start: N#CC1(Br)C=NNS1

| product | barrier (eV) | reaction energy (eV) | kind |
|---|---|---|---|
| N#C/C(Br)=C\N=[NH+]/[S-] | 1.34 ± 0.03 | +0.55 ± 0.02 | ring opening |
| Brc1cnns1.C#N | 2.68 ± 0.02 | -0.04 ± 0.02 | loss of hydrogen cyanide |

* * *

Start: C/C(O)=C\N=O.C=C(Cl)C(=O)O

| product | barrier (eV) | reaction energy (eV) | kind |
|---|---|---|---|
| C=C(Cl)C(O)(O)C(N=O)C(C)=O | 0.96 ± 0.04 | -0.07 ± 0.04 | addition |
| CC(=O)[C@@H](C[C@H](Cl)C(=O)O)N=O | 1.13 ± 0.04 | -1.08 ± 0.04 | addition |
| CC(=O)[C@@H](C[C@@H](Cl)C(=O)O)N=O | 1.16 ± 0.04 | -1.11 ± 0.04 | addition |
| CC(=O)[C@@H](N=O)[C@@](C)(Cl)C(=O)O | 1.40 ± 0.04 | -1.03 ± 0.04 | addition |
| C=C(O)[C@@H](C[C@H](Cl)C(=O)O)N=O | 1.51 ± 0.04 | -0.65 ± 0.04 | addition |
| C=C(O)[C@@H](N=O)[C@@](C)(Cl)C(=O)O | 1.67 ± 0.04 | -0.51 ± 0.04 | addition |
| C=C(O)[C@@H](N=O)[C@](C)(Cl)C(=O)O | 1.71 ± 0.04 | -0.58 ± 0.04 | addition |
| C/C(=C\N=O)OCC(Cl)C(=O)O | 2.30 ± 0.04 | -0.46 ± 0.04 | addition |

* * *

Start: C=C[C@@H](N=C)N(C)[C@@H](C)Br

| product | barrier (eV) | reaction energy (eV) | kind |
|---|---|---|---|
| Br.C=CC(N=C)N(C)C=C | 1.29 ± 0.03 | +1.08 ± 0.03 | loss of hydrogen bromide |
| C=C/C=N/C.C=NC(C)Br | 2.24 ± 0.03 | +0.59 ± 0.03 |  |
| C=C[C@H]1NC[C@](C)(Br)N1C | 4.13 ± 0.03 | -0.77 ± 0.03 |  |

* * *

Start: BC1=C[C@@H](Br)[C@H]2CN12

| product | barrier (eV) | reaction energy (eV) | kind |
|---|---|---|---|
| BC1=NC(CBr)C=C1 | 1.59 ± 0.09 | -0.73 ± 0.03 |  |
| BC1=NCC(Br)C=C1 | 1.81 ± 0.09 | -0.62 ± 0.02 |  |
| BC1=NCC=CC1Br | 1.92 ± 0.09 | -0.59 ± 0.02 |  |
| BC1=N[C@@H]2C[C@H]1[C@H]2Br | 2.16 ± 0.09 | +0.31 ± 0.02 | [1,3] shift of a group |
| BC1=NCCC(Br)=C1 | 2.25 ± 0.03 | -0.61 ± 0.02 |  |
| BC1=NC=CC(Br)C1 | 2.45 ± 0.03 | -0.69 ± 0.02 |  |

* * *

Start: C=C=CN(CC)C(C)CCC

| product | barrier (eV) | reaction energy (eV) | kind |
|---|---|---|---|
| CCCC1(C)CC=CN1CC | 4.58 ± 0.03 | -1.45 ± 0.03 |  |

* * *

Start: C/C=C/C(NC)C(N)(Cl)Cl

| product | barrier (eV) | reaction energy (eV) | kind |
|---|---|---|---|
| C/C=C/C(NC)C(=N)Cl.Cl | 1.28 ± 0.03 | +0.47 ± 0.03 | loss of hydrogen chloride |
| C=N.CC/C=C/C(N)(Cl)Cl | 2.63 ± 0.03 | +0.85 ± 0.03 |  |
| CC/C=C/NC.N=C(Cl)Cl | 2.69 ± 0.03 | +0.88 ± 0.03 |  |
| CC[C@@H]1NC(Cl)(Cl)[C@H]1NC | 3.22 ± 0.09 | +0.33 ± 0.03 |  |
| CN[C@@H]1C[C@H](C)NC1(Cl)Cl | 3.37 ± 0.03 | -0.50 ± 0.03 |  |
| CC[C@@H]1[C@@H](C(N)(Cl)Cl)N1C | 3.58 ± 0.03 | +0.36 ± 0.03 |  |